Calculated barriers (electronic energies, gas phase; closed-shell steps only; machine-learned potential)

# CC1(C)[SiH2]CC(O)C1=O
1. CC(C)([C]O)[SiH2]CC=O; barrier 61 ± 1 kcal/mol
2. CC1(C)[SiH2]C=CC1=O.O; barrier 65 ± 1 kcal/mol
3. CC1(C)[SiH2]CC(O)=C1O; barrier 79 ± 1 kcal/mol
4. C[SiH2]C(C)(C)C(=O)C=O; barrier 92 ± 1 kcal/mol

# C[C@@H]1OC[C@H]1N
1. C=CC(N)CO; barrier 64 ± 1 kcal/mol
2. C/C=C/N.C=O; barrier 66 ± 1 kcal/mol
3. C=CN.CC=O; barrier 66 ± 1 kcal/mol
4. C[C@H](O)[C@H]1CN1; barrier 87 ± 1 kcal/mol
5. CC1[OH+]C[C-]1N; barrier 88 ± 1 kcal/mol
6. CCOCC=N; barrier 92 ± 1 kcal/mol
7. COC(C)C=N; barrier 92 ± 1 kcal/mol

# CCO/C=C(/C(C)C)C(C)N
1. C=C.CC(C)[C@@H](C=O)[C@@H](C)N; barrier 53 ± 1 kcal/mol

# CO[C@@]1(N)C[C@@]1(C)S
1. COC(C)(N)C(C)=S; barrier 57 ± 1 kcal/mol

# C[C@@H]1N[C@H]1C1=NOC1
1. C[CH-]/[NH+]=C/C1=NOC1; barrier 38 ± 1 kcal/mol
2. C=O.C[C@@H]1N[C@H]1C#N; barrier 38 ± 2 kcal/mol
3. CC(=N)/C=C1/CON1; barrier 62 ± 1 kcal/mol
4. C/C=N/CC1=NOC1; barrier 70 ± 1 kcal/mol

# C=C1CC2=CC(=S)[C@@H]1[C@@H]2C
1. C=C1C/C(=C/C)C=C2SC12; barrier 24 ± 2 kcal/mol
2. C[C@H]1[C@H]2C(=S)[C@@H]3C[C@]24C[C@]314; barrier 60 ± 2 kcal/mol